Loss of acetic acid, calculated (gas phase, no zero-point energy; products apart; closed-shell steps only; ±0.7 kcal/mol)

reaction energy, barrier in kcal/mol
CC(O)(O)NPC#CC#CBr | CC(=O)O.NPC#CC#CBr | -2.7 | 41.2
CC(O)O[N+](=O)[O-] | CC(=O)O.O=NO | -35.7 | 44.4
CC=C=NOC(C)O | CC(=O)O.CCC#N | -70.7 | 18.2
CC(O)(O)NPC#CC#CBr | CC(=O)O.N=[PH]=C=CC#CBr | +34.3 | 77.5